Computed reactions, easiest found (electronic energies, gas phase; products apart; closed-shell steps only; from a machine-learned potential)

CCC(C)OPCS
→ CCC(C)O[PH2]1CS1: Ea = 1.22 ± 0.02 eV   energy change 0.62 ± 0.03 eV
→ CCC(C)O.P=CS: Ea = 2.58 ± 0.02 eV   energy change 1.35 ± 0.02 eV
→ C=POC(C)CC.S: Ea = 2.67 ± 0.03 eV   energy change 0.67 ± 0.02 eV
→ C=S.CCC(C)OP: Ea = 3.07 ± 0.02 eV   energy change 1.49 ± 0.02 eV
→ CCC(C)=O.PCS: Ea = 3.28 ± 0.02 eV   energy change 0.86 ± 0.02 eV
→ C.CC/C=[O+]/[P-]CS: Ea = 3.59 ± 0.02 eV   energy change 2.41 ± 0.09 eV
→ CCC(C)OPC=S.[H][H]: Ea = 3.95 ± 0.02 eV   energy change 1.52 ± 0.02 eV
→ CCC(CS)OPC: Ea = 4.12 ± 0.09 eV   energy change 0.01 ± 0.02 eV


CO[C@@]1([C@](N)(O)Br)N=C1S
→ Br.COC1(C(N)=O)N=C1S: Ea = 0.22 ± 0.03 eV   energy change -0.14 ± 0.03 eV
→ Br.COC1(C(=N)O)N=C1S: Ea = 0.53 ± 0.03 eV   energy change 0.39 ± 0.03 eV
→ CO.NC(O)(Br)C1=NC1=S: Ea = 1.71 ± 0.03 eV   energy change 1.12 ± 0.03 eV
→ C=O.N[C@@](O)(Br)C1=N[C@@H]1S: Ea = 2.41 ± 0.03 eV   energy change 0.98 ± 0.03 eV


CCC(C)(/C=C/F)CBr
→ C/C(=C/CF)CBr.C=C: Ea = 2.64 ± 0.03 eV   energy change 1.12 ± 0.03 eV
→ C/C(=C\CF)CBr.C=C: Ea = 2.65 ± 0.03 eV   energy change 1.11 ± 0.03 eV
→ CCCC(C)(Br)/C=C/F: Ea = 2.65 ± 0.03 eV   energy change -0.06 ± 0.03 eV
→ C#CC(C)(CC)CBr.F: Ea = 3.28 ± 0.03 eV   energy change 1.04 ± 0.03 eV
→ CC[C@@]1(C)[C@H](Br)[C@@H]1CF: Ea = 3.45 ± 0.09 eV   energy change 0.28 ± 0.03 eV
→ CBr.CCC(C)=C=CF: Ea = 5.37 ± 0.03 eV   energy change 1.56 ± 0.03 eV


B1C2=NCCC1O2
→ C1#[N+]CCC2O[BH-]12: Ea = 0.21 ± 0.02 eV   energy change -1.68 ± 0.02 eV
→ [O+]#CN1[BH-]=CCC1: Ea = 0.35 ± 0.02 eV   energy change -2.00 ± 0.02 eV